Computed reactant, transition state and product (gas phase, electronic energies; ±3 kJ/mol)

COC[C@@H](O)B1S[C@H]1C#CN → COCC(O)[BH-]1[S+]=C1C#CN ([1,2] hydrogen shift)

Start (Å)
C -1.557 1.880 0.197
O -1.642 0.491 -0.013
C -1.143 0.117 -1.273
C -1.036 -1.408 -1.289
O -0.827 -1.845 -2.629
B 0.053 -1.875 -0.284
S 1.507 -2.832 -0.196
C 0.700 -1.627 1.086
C 1.385 -0.406 1.359
C 1.961 0.640 1.548
N 2.549 1.828 1.816
H -1.974 2.084 1.178
H -2.123 2.431 -0.559
H -0.515 2.214 0.175
H -1.815 0.435 -2.078
H -0.161 0.570 -1.452
H -2.007 -1.788 -0.951
H 0.041 -2.249 -2.681
H 0.360 -2.183 1.950
H 2.676 2.419 1.010
H 3.390 1.761 2.365

Saddle point (Å), 188 kJ/mol above the start
C -1.955 1.824 0.111
O -1.796 0.435 -0.048
C -1.404 0.099 -1.361
C -1.080 -1.384 -1.373
O -0.621 -1.712 -2.685
B 0.040 -1.680 -0.309
S 1.586 -2.843 -0.205
C 1.182 -1.201 0.422
C 1.875 -0.287 1.176
C 2.497 0.546 1.807
N 3.139 1.456 2.524
H -2.262 2.002 1.137
H -2.720 2.217 -0.567
H -1.014 2.349 -0.083
H -2.202 0.326 -2.076
H -0.510 0.661 -1.652
H -1.993 -1.944 -1.158
H 0.147 -2.284 -2.601
H -0.122 -1.566 1.002
H 3.002 2.425 2.299
H 4.029 1.214 2.920

Product (Å), 55 kJ/mol from the start
C -2.729 1.697 0.365
O -2.294 0.366 0.232
C -1.418 0.221 -0.862
C -0.974 -1.231 -0.952
O -0.222 -1.299 -2.167
B -0.166 -1.632 0.364
S 1.466 -2.968 -0.004
C 1.355 -1.365 0.426
C 2.304 -0.419 0.669
C 3.107 0.481 0.872
N 3.977 1.435 1.089
H -3.418 1.734 1.204
H -3.243 2.038 -0.539
H -1.887 2.369 0.562
H -1.917 0.507 -1.797
H -0.539 0.870 -0.742
H -1.875 -1.847 -1.044
H 0.385 -2.042 -2.092
H -0.728 -1.888 1.380
H 3.674 2.366 1.310
H 4.961 1.261 1.010

Changing bonds at start, saddle and product (Å; atoms numbered as listed): C8-H19 1.08, 1.47, 2.35; B6-H19 2.28, 1.33, 1.19


C=C=CC/C(=C\N)OCP → C=C=CCC(=O)CN.C=P

Start (Å)
C -1.936 2.312 -1.814
C -1.110 1.312 -1.650
C -0.293 0.312 -1.446
C -0.657 -0.933 -0.667
C 0.217 -1.152 0.537
C 1.403 -1.768 0.502
N 1.960 -2.385 -0.629
O -0.276 -0.774 1.771
C -0.615 0.601 1.895
P 0.783 1.819 1.884
H -2.590 2.363 -2.674
H -1.978 3.120 -1.096
H 0.717 0.379 -1.835
H -1.697 -0.877 -0.347
H -0.576 -1.804 -1.324
H 1.951 -1.897 1.424
H 1.646 -2.006 -1.508
H 2.966 -2.408 -0.606
H -1.118 0.690 2.857
H -1.327 0.904 1.121
H 1.423 1.345 0.719
H 1.624 1.100 2.761

Saddle point (Å), 146 kJ/mol above the start
C -2.197 1.888 -1.817
C -1.257 0.995 -1.653
C -0.322 0.097 -1.474
C -0.548 -1.221 -0.773
C 0.006 -1.200 0.635
C 1.381 -1.371 0.872
N 2.255 -1.885 -0.110
O -0.722 -0.760 1.586
C -0.509 1.121 1.907
P 1.154 1.590 1.659
H -2.802 1.906 -2.713
H -2.389 2.637 -1.060
H 0.683 0.332 -1.812
H -1.615 -1.416 -0.697
H -0.083 -2.029 -1.339
H 1.656 -1.615 1.892
H 2.165 -1.435 -1.009
H 3.218 -1.857 0.179
H -0.837 1.002 2.928
H -1.275 1.445 1.217
H 1.037 1.967 0.300
H 1.516 0.062 1.160

Product (Å), -2 kJ/mol from the start
C -1.868 1.892 -1.787
C -1.043 0.889 -1.628
C -0.230 -0.118 -1.448
C -0.629 -1.377 -0.717
C -0.044 -1.405 0.682
C 1.460 -1.266 0.828
N 2.186 -1.879 -0.279
O -0.749 -1.488 1.663
C -0.609 1.783 1.928
P 0.631 2.820 1.525
H -2.499 1.966 -2.662
H -1.934 2.675 -1.044
H 0.790 -0.058 -1.808
H -1.709 -1.446 -0.619
H -0.256 -2.240 -1.271
H 1.722 -1.633 1.822
H 3.146 -1.565 -0.280
H 2.212 -2.883 -0.171
H -0.706 1.442 2.951
H -1.343 1.400 1.232
H 0.331 2.934 0.141
H 1.657 -0.191 0.817

Changing bonds at start, saddle and product (Å; atoms numbered as listed): O8-C9 1.42, 1.92, 3.28; P10-H22 1.41, 1.65, 3.26; C6-H22 3.66, 1.47, 1.09